Reactions found by calculation (gas phase, no zero-point energy; relative to separate molecules; products apart, ions in contact; closed-shell steps only; machine-learned potential)

OC1CO[N:3]=[C:2](C[OH:1])C1 → O[C@@H]1CO[NH:3][C@@:2]2(C1)C[O:1]2 (rearrangement): broken O1-H4; formed O1-C2, N3-H4; activation energy 53.6 ± 0.6 kcal/mol; ΔE = 21.2 ± 0.6 kcal/mol

OCC1=[N:1][O:2][CH2:3]C(O)C1 → OCC(CC(O)[CH:3]=[O:2])=[NH:1] (rearrangement): broken N1-O2, C3-H4; formed N1-H4; activation energy 54.4 ± 2.1 kcal/mol; ΔE = -26.7 ± 0.6 kcal/mol

OCC1=N[O:1][CH2:2][CH:3](O)[CH2:4]1 → OCC(N=[O:1])=[CH2:4].O[CH:3]=[CH2:2] (retro-[4+2] cycloaddition): broken O1-C2, C3-C4; activation energy 65.1 ± 0.6 kcal/mol; ΔE = 47.6 ± 0.6 kcal/mol

OCC1=NO[CH2:1][CH:2]([OH:3])C1 → OCC1=NO[CH:1]=[CH:2]C1.[OH2:3] (loss of water): broken C1-H4, C2-O3; formed O3-H4; activation energy 77.2 ± 0.6 kcal/mol; ΔE = 11.9 ± 0.6 kcal/mol

OCC1=N[O:1][CH2:2][CH:3](O)C1 → OC/C(C[C:3](O)=[CH2:2])=N/[OH:1] (rearrangement): broken O1-C2, C3-H4; formed O1-H4; activation energy 89.2 ± 0.6 kcal/mol; ΔE = 3.7 ± 0.6 kcal/mol

O=C1C2=C[CH:1]1[O:2][CH2:3][O:4]2 → O=C1C(=[O:4])C=[CH:1]1.[O:2]=[CH2:3] (retro-[4+2] cycloaddition): broken C1-O2, C3-O4; activation energy 1.1 ± 0.3 kcal/mol; ΔE = -50.3 ± 0.4 kcal/mol

O=[C:1]1C2=C[CH:2]1OCO2 → O=[C:1]=C1C=[CH:2]OCO1 (ring opening): broken C1-C2; activation energy 2.9 ± 0.3 kcal/mol; ΔE = -59.4 ± 0.4 kcal/mol

O=C1C2[CH:2]=[C:1]1O[CH2:4][O:3]2 → O=C1[C@H]2[C@@H:2]([C@@:1]13O[CH2:4]3)[O:3]2 (rearrangement): broken O3-C4; formed C1-C4, C2-O3; activation energy 45.2 ± 0.5 kcal/mol; ΔE = -25.6 ± 0.4 kcal/mol

C=C(C=O)O[NH:1][C:2](C)(F)[Br:3] → C=C(C=O)O/[N:1]=[C:2](/C)F.[BrH:3] (loss of hydrogen bromide): broken N1-H4, C2-Br3; formed Br3-H4; activation energy 32.2 ± 0.8 kcal/mol; ΔE = 8.6 ± 0.8 kcal/mol

C=C(C=O)O[NH:1][C:2](C)(Br)[F:3] → C=C(C=O)O/[N:1]=[C:2](/C)Br.[FH:3] (loss of hydrogen fluoride): broken N1-H4, C2-F3; formed F3-H4; activation energy 50.6 ± 0.7 kcal/mol; ΔE = 3.6 ± 0.7 kcal/mol

C=C(C=O)O[NH:1][C:2](C)(Br)[F:3] → C=C(C=O)O/[N:1]=[C:2](\C)Br.[FH:3] (loss of hydrogen fluoride): broken N1-H4, C2-F3; formed F3-H4; activation energy 55.3 ± 0.7 kcal/mol; ΔE = 5.7 ± 0.7 kcal/mol

C=C(O[NH:3]C(C)(F)Br)[CH:1]=[O:2] → C=C1O[N:3]([C@](C)(F)Br)[C@H:1]1[OH:2] (rearrangement): broken N3-H4; formed C1-N3, O2-H4; activation energy 57.4 ± 0.7 kcal/mol; ΔE = 8.2 ± 0.7 kcal/mol

C=C[C@:1](CC)([NH2:2])[O:3][C@@H](F)CC → C=C[C:1](CC)=[NH:2].CCC(F)[OH:3] (fragmentation): broken C1-O3, N2-H4; formed O3-H4; activation energy 40.1 ± 0.8 kcal/mol; ΔE = 9.6 ± 0.8 kcal/mol

C=C[C@@:1](N)([CH2:2]C)[O:3][C@@H](F)CC → C=C/[C:1](N)=[CH:2]\C.CCC(F)[OH:3] (fragmentation): broken C1-O3, C2-H4; formed O3-H4; activation energy 44.7 ± 0.8 kcal/mol; ΔE = 12.8 ± 0.8 kcal/mol

CC[C@H](F)O[C@](N)(C[CH3:3])[CH:2]=[CH2:1] → CCC(F)OC1(N)C[CH2:3][CH2:1][CH2:2]1 (rearrangement): broken C3-H4; formed C1-C3, C2-H4; activation energy 102.8 ± 0.8 kcal/mol; ΔE = -18.2 ± 0.8 kcal/mol

Cl[CH:1]1[CH2:2][N:3]1[NH:4][Br:5] → Cl[C:1](=[CH2:2])[N:3]=[NH:4].[BrH:5] (loss of hydrogen bromide): broken C1-H6, C2-N3, N4-Br5; formed Br5-H6; activation energy 28.4 ± 2.0 kcal/mol; ΔE = -17.9 ± 0.5 kcal/mol

Cl[CH:1]1C[N:2]1[NH:3]Br → Cl[CH2:1]C/[N:2]=[N:3]/Br (rearrangement): broken C1-N2, N3-H4; formed C1-H4; activation energy 39.7 ± 2.1 kcal/mol; ΔE = -28.6 ± 0.4 kcal/mol

Cl[CH:1]1N([NH:3][Br:4])[CH2:2]1 → Cl/[CH:1]=[N+](\[CH2:2][Br:4])[NH-:3] (rearrangement): broken C1-C2, N3-Br4; formed C2-Br4; activation energy 48.1 ± 2.1 kcal/mol; ΔE = -9.8 ± 0.4 kcal/mol

Cl[CH:1]1N([NH:3][Br:4])[CH2:2]1 → Cl[CH:1]([N+](=[CH2:2])[NH-:3])[Br:4] (rearrangement): broken C1-C2, N3-Br4; formed C1-Br4; activation energy 56.8 ± 2.0 kcal/mol; ΔE = -7.9 ± 0.4 kcal/mol

CO[CH2:1]C1=C[CH:2]1[Cl:3] → CO[CH:1]=C1C=[CH:2]1.[ClH:3] (loss of hydrogen chloride): broken C1-H4, C2-Cl3; formed Cl3-H4; activation energy 37.0 ± 0.5 kcal/mol; ΔE = 28.7 ± 0.5 kcal/mol

ClC1C([CH2:3][O:2][CH3:1])=[CH:4]1 → ClC1C(=[CH2:3])[CH2:4]1.[CH2:1]=[O:2] (loss of formaldehyde): broken C1-H5, O2-C3; formed C4-H5; activation energy 49.1 ± 0.5 kcal/mol; ΔE = 1.9 ± 0.5 kcal/mol

C=CC(C)(O)C([NH2:1])=[S:2] → C=CC(C)(O)C(=[NH:1])[SH:2] ([1,3] hydrogen shift): broken N1-H3; formed S2-H3; activation energy 42.9 ± 0.6 kcal/mol; ΔE = 14.1 ± 0.6 kcal/mol

C[C:2](O)(C=[CH2:1])[C:3](=S)[NH2:4] → C/[C:2](O)=C\[CH3:1].S=[C:3]=[NH:4] (fragmentation): broken C2-C3, N4-H5; formed C1-H5; activation energy 49.3 ± 0.6 kcal/mol; ΔE = 14.6 ± 0.6 kcal/mol

C[C:2](O)(C=[CH2:1])[C:3](=S)[NH2:4] → C/[C:2](O)=C/[CH3:1].S=[C:3]=[NH:4] (fragmentation): broken C2-C3, N4-H5; formed C1-H5; activation energy 54.9 ± 0.6 kcal/mol; ΔE = 13.6 ± 0.6 kcal/mol

CC(O)(C([NH2:3])=[S:4])[CH:2]=[CH2:1] → CC1(O)C(=[NH:3])[S:4][CH2:1][CH2:2]1 (rearrangement): broken N3-H5; formed C1-S4, C2-H5; activation energy 71.3 ± 0.6 kcal/mol; ΔE = -11.6 ± 0.6 kcal/mol

C[C:3](O)(C(N)=[S:4])[CH:2]=[CH2:1] → C/[C:3](O)=C(\N)[SH:4].[CH:1]#[CH:2] (loss of acetylene): broken C1-H5, C2-C3; formed S4-H5; activation energy 74.2 ± 0.6 kcal/mol; ΔE = 54.0 ± 0.6 kcal/mol

C=C[C:1](C)(O)[C:2](=S)[NH2:3] → C=C[CH:1](C)O.S=[C:2]=[NH:3] (fragmentation): broken C1-C2, N3-H4; formed C1-H4; activation energy 89.7 ± 0.6 kcal/mol; ΔE = 20.3 ± 0.6 kcal/mol

C[C:1]1([F:2])CCCOS[CH2:3]1 → C[C:1]1=[CH:3]SOCCC1.[FH:2] (loss of hydrogen fluoride): broken C1-F2, C3-H4; formed F2-H4; activation energy 55.2 ± 0.6 kcal/mol; ΔE = 15.2 ± 0.7 kcal/mol

CC1(F)CCC[O:1][S:2][CH2:3]1 → CC(F)(CCC[OH:1])[CH:3]=[S:2] (rearrangement): broken O1-S2, C3-H4; formed O1-H4; activation energy 56.9 ± 0.6 kcal/mol; ΔE = 4.7 ± 0.6 kcal/mol

C[C:1]1([F:2])CSOCC[CH2:3]1 → C[C:1]1=[CH:3]CCOSC1.[FH:2] (loss of hydrogen fluoride): broken C1-F2, C3-H4; formed F2-H4; activation energy 59.2 ± 0.6 kcal/mol; ΔE = 16.9 ± 0.7 kcal/mol

CC1(F)CS[O:3][CH2:2][CH2:1]C1 → CC(F)(CS[OH:3])C[CH:1]=[CH2:2] (rearrangement): broken C1-H4, C2-O3; formed O3-H4; activation energy 68.3 ± 0.7 kcal/mol; ΔE = 11.1 ± 0.6 kcal/mol

FC1([CH3:1])CC[CH2:2][O:3]SC1 → FC1(CS[OH:3])CC[CH2:2][CH2:1]1 (rearrangement): broken C1-H4, C2-O3; formed C1-C2, O3-H4; activation energy 92.5 ± 2.1 kcal/mol; ΔE = -4.2 ± 0.6 kcal/mol

CO[C@H:1]1N=N[C@@H:2]1CO → CO/[CH:1]=N/N=[CH:2]/CO (ring opening): broken C1-C2; activation energy 25.3 ± 0.6 kcal/mol; ΔE = -22.7 ± 0.6 kcal/mol

CO[C@@H:1]1[N:2]=[N:3][C@H:4]1CO → CO/[CH:1]=[CH:4]/CO.[N:2]#[N:3] (retro-[2+2] cycloaddition): broken C1-N2, N3-C4; activation energy 38.3 ± 2.1 kcal/mol; ΔE = -58.4 ± 0.6 kcal/mol

CO[C@@H]1[N:1]=N[C@H:2]1[CH2:3][OH:4] → COC1[NH:1]N=[CH:2]1.[CH2:3]=[O:4] (loss of formaldehyde): broken C2-C3, O4-H5; formed N1-H5; activation energy 47.6 ± 0.6 kcal/mol; ΔE = 24.7 ± 0.6 kcal/mol

OC[C@H]1[C@H:3]([O:2][CH3:1])N=[N:4]1 → OCC1[CH:3]=N[NH:4]1.[CH2:1]=[O:2] (loss of formaldehyde): broken C1-H5, O2-C3; formed N4-H5; activation energy 53.3 ± 0.6 kcal/mol; ΔE = 15.4 ± 0.6 kcal/mol

CO[C@@H]1N=N[C@H:1]1[CH2:2][OH:3] → COC1N=N[C:1]1=[CH2:2].[OH2:3] (loss of water): broken C1-H4, C2-O3; formed O3-H4; activation energy 70.9 ± 0.6 kcal/mol; ΔE = 13.0 ± 0.6 kcal/mol

OC[C@@H]1N=[N:4][C@H:3]1[O:2][CH3:1] → OCC(/N=[N:4]/[CH3:1])[CH:3]=[O:2] (rearrangement): broken C1-O2, C3-N4; formed C1-N4; activation energy 73.9 ± 0.6 kcal/mol; ΔE = -20.1 ± 0.6 kcal/mol

C[O+]=C1C=C[C:4]2(C=C1)[CH:2]([CH3:1])[CH2:3]2 → C[O+]=C1C=C[C:4](=[CH2:3])C=C1.[CH2:1]=[CH2:2] (loss of ethylene): broken C1-H5, C2-C3, C2-C4; formed C2-H5; activation energy 44.2 ± 0.5 kcal/mol; ΔE = 23.0 ± 0.4 kcal/mol

C/C(C#[C:2]C=N)=C/[CH3:1] → CC(=C=[CH:2]C=N)C=[CH2:1] ([1,5] hydrogen shift): broken C1-H3; formed C2-H3; activation energy 48.4 ± 0.6 kcal/mol; ΔE = 0.0 ± 0.6 kcal/mol

C/C(C#C[CH:2]=N)=[CH:1]/C → CC(=C=C=[C:2]=N)[CH2:1]C ([1,5] hydrogen shift): broken C2-H3; formed C1-H3; activation energy 73.0 ± 0.6 kcal/mol; ΔE = 14.3 ± 0.6 kcal/mol

C/C=C(/C)[C:1]#[C:2]C=[NH:3] → C/C=C(C)\[CH:1]=[C:2]1C=[N:3]/1 (rearrangement): broken N3-H4; formed C1-H4, C2-N3; activation energy 91.8 ± 0.7 kcal/mol; ΔE = 21.3 ± 0.6 kcal/mol

C/C=C(/C)C#[C:1][CH:2]=[NH:3] → C/C=C(/C)C#[CH:1].[CH:2]#[N:3] (loss of hydrogen cyanide): broken C1-C2, N3-H4; formed C1-H4; activation energy 92.5 ± 0.6 kcal/mol; ΔE = 11.7 ± 0.6 kcal/mol

C[CH:3]1CN=NO1.NS[O:1][C:2](=O)O → C[C:3]1([C:2](=O)O)CN=NO1.NS[OH:1] (exchange): broken O1-C2, C3-H4; formed O1-H4, C2-C3; activation energy 83.8 ± 0.9 kcal/mol; ΔE = 3.9 ± 0.8 kcal/mol